Computed reactions and their energies (gas phase, no zero-point energy; products apart; machine-learned potential, ±0.6 kcal/mol)

CC(=C\Cl)/[CH:4]=[N:3]/[CH2:2]C=[CH2:1]>>C([CH3:1])=[CH2:2].C/C(=C\Cl)[C:4]#[N:3]
broken C2-N3, C4-H5; formed C1-H5
reaction energy +3 kcal/mol